Calculated reactions (gas phase, no zero-point energy; closed-shell steps only; from a machine-learned potential)

Start: CB1CCC=C1F
* C/B=C/C/C=C/F, activation energy 60.1 ± 0.5 kcal/mol
* CB1C=CCC1F, activation energy 64.1 ± 0.6 kcal/mol
* C=BCC/C=C/F, activation energy 65.7 ± 0.5 kcal/mol
* CB(F)C1=CCC1, activation energy 78.3 ± 0.5 kcal/mol

* * *

Start: N[C@@H]1C=C[C@](N)(F)C1
* F.N=C1C=CC(N)C1, activation energy 39.2 ± 0.6 kcal/mol
* N.NC1=CC=C(F)C1, activation energy 64.1 ± 0.6 kcal/mol
* N.NC1(F)C=CC=C1, activation energy 70.9 ± 0.6 kcal/mol
* N[C@@]12C[C@@H]1[C@](N)(F)C2, activation energy 77.6 ± 2.1 kcal/mol
* N.NC1C=CC(F)=C1, activation energy 77.9 ± 0.6 kcal/mol
* N[C@H]1C=CC[C@@]1(N)F, activation energy 78.2 ± 0.6 kcal/mol
* N[C@@H]1C[C@H]2N[C@@]2(F)C1, activation energy 86.2 ± 0.6 kcal/mol

* * *

Start: CC1=NN(C)CC1
* CC1C[CH-][N+](C)=N1, activation energy 57.7 ± 0.5 kcal/mol
* CC1=CC[NH+](C)[N-]1, activation energy 57.8 ± 0.5 kcal/mol
* C=C1CCN(C)N1, activation energy 76.3 ± 0.5 kcal/mol

* * *

Start: C=C(C)C1=NC(Br)N=NC1
* C=C(C)C(=C)/N=C/Br.N#N, activation energy 15.0 ± 0.7 kcal/mol
* C=C(C)C(=C)/N=C\Br.N#N, activation energy 15.3 ± 0.7 kcal/mol
* Br.C=C(C)c1cnncn1, activation energy 23.8 ± 0.7 kcal/mol
* C=C(C)c1cnnc(Br)n1.[H][H], activation energy 45.8 ± 0.7 kcal/mol
* C=C(C)C#N.C=N/N=C/Br, activation energy 59.0 ± 0.7 kcal/mol